Lowest calculated barriers found (gas phase, electronic energies; products apart; machine-learned potential)

From O=C1N[C@@H](C2CC2)[C@@H]1OC(F)(F)F
  FC(F)(F)O/C=C/C1CC1.N=C=O   barrier 2.32 ± 0.04 eV   ΔE +0.36 ± 0.04 eV  (retro-[2+2] cycloaddition)
  O=C1C=C(C2CC2)N1.OC(F)(F)F   barrier 3.53 ± 0.04 eV   ΔE +0.93 ± 0.04 eV
  OC1=C(OC(F)(F)F)C(C2CC2)N1   barrier 3.96 ± 0.04 eV   ΔE +1.33 ± 0.04 eV  ([1,3] hydrogen shift)
  O=CN1[C@@H](OC(F)(F)F)[C@@H]1C1CC1   barrier 4.20 ± 0.10 eV   ΔE +0.84 ± 0.04 eV